CC(=O)C1CC1 with 7 partners: lowest computed barriers found (electronic energies, gas phase; reactants and products apart; closed-shell steps only; from a machine-learned potential)

| partner | products | barrier (kJ/mol) | reaction energy (kJ/mol) |
|---|---|---|---|
| hydroxylamine | CC(O)(NO)C1CC1 | 126 ± 2 | -39 ± 2 |
| methanol | COC(C)(O)C1CC1 | 141 ± 2 | -35 ± 1 |
| ammonia | CC(N)(O)C1CC1 | 144 ± 2 | -19 ± 2 |
| furan | C[C@@]1(C2CC2)O[C@@H]2C=C[C@H]1O2 | 131 ± 2 | +41 ± 2 |
| methylenetrimethylphosphorane | C=C(OP(C)(C)(C)C)C1CC1 | 48 ± 3 | -49 ± 3 |
| aniline | C[C]O.c1ccc(NC2CC2)cc1 | 457 ± 4 | +272 ± 4 |
| trimethylphosphine | COC(C)(C1CC1)P(C)C | 312 ± 3 | +40 ± 3 |